Isomers by computed energy, kJ/mol (gas phase, electronic energies; best shapes found; machine-learned potential, ±2 kJ/mol)

isomer,energy
C=C1C(=N)CCC1(C)N,0
C=C(C(C)=N)C(=N)CC,46
C=C=C(N)CCC(C)=N,115
C[C@]1(N)CCC2=N[C@]21C,173

isomer,energy
CC(C)CC1=CCCO1,0
CC(C)/C=C1/CCCO1,3
CC(C)/C=C/C1CCO1,101
CC(C)C=C=CCCO,107

isomer,energy
C[C@@]12C[C@@H](CN1)OC[C@H]2Cl,0
C=N[C@@]1(C)CCOC[C@H]1Cl,57
C=N[C@@](C)(CC)[C@H](Cl)C=O,91

isomer,energy
O=CO/C=C(/F)Cl,0
O=C/C(O)=C(\F)Cl,2
OC1O/C1=C(/F)Cl,149
O/C=[O+]/[C-]=C(/F)Cl,297